Loss of ethane, calculated (gas phase, electronic energies; products apart; closed-shell steps only)

(reaction energy; eV)
CC[C@H](N)C#C[C@](O)(S)CC>>CC.CCC(N)C#CC(O)=S  0.31 ± 0.03
C=CCC(S)(CC)NC>>C=CCC(=S)NC.CC  -0.03 ± 0.03
CCC(CCCN)NC>>CC.CN/C=C/CCN  0.73 ± 0.03
CCC1(O)CCCC1=O>>CC.O=C1CCCC1=O  0.85 ± 0.02
CCC(N)(O)C(C)(N)N>>CC.CC(N)(N)C(N)=O  -0.11 ± 0.03
CC/C(=C\C#N)C(C)CN>>CC.CC(C#CC#N)CN  1.61 ± 0.03